Retro-[2+2] cycloaddition, calculated reaction energy and barrier (electronic energies, gas phase; products apart; closed-shell steps only)

reaction energy, barrier in eV
- CO[C@@H]1CO[C@@H]1[C@@H](C)N(C)C → C=O.CO/C=C\C(C)N(C)C: +0.45 ± 0.03, 2.94 ± 0.03
- C[C@@H]1OC(=N)[Si@@H]1C=N → CC=O.N=C=[SiH]C=N: +1.74 ± 0.02, 2.01 ± 0.02
- C=C(O)C1(C)CCN1C → C=C.C=C(O)/C(C)=N\C: +0.86 ± 0.03, 3.03 ± 0.09
- CC[C@@H]1C[C@@](C)(O)O1 → C=C(C)O.CCC=O: +0.54 ± 0.01, 2.29 ± 0.01
- C#C[C@@H]1PO[C@@H]1OC → C#C/C=C\OC.O=P: +0.95 ± 0.02, 1.36 ± 0.02
- CC(C)[C@@H]1OP[C@@H]1P → CC(C)/C=C\P.O=P: +0.86 ± 0.02, 1.70 ± 0.02